Substituent effects on [R]CC(=O)OO, calculated (electronic energies, gas phase; closed-shell steps only; lowest routes found; from a machine-learned potential, ±0.014 eV)

R = acetyl: CC(=O)CC(=O)OO → CC(=O)CC1(O)OO1

R,barrier relative to R = H / eV,reaction energy / eV
carboxymethyl,-0.02,+0.67
H,0.00,+0.68
cyclopropyl,+0.02,+0.68
allyl,+0.02,+0.69
difluoromethyl,+0.05,+0.66
2-oxopropyl,+0.06,+0.68
acetyl,+0.08,+0.66
acetoxy,+0.10,+0.69
hydroxymethyl,+0.13,+0.69
(R = H: 2.24 eV)